Computed reactions and barriers (gas phase, no zero-point energy; reactants and products apart; closed-shell steps only)

reactant: CC/C(C)=C(C)\[N:2]=C\[CH3:1]
product: CC/C(C)=C(/C)[NH:2]C=[CH2:1]
bonds: broken C1-H3; formed N2-H3
reaction energy: +0.19 ± 0.03 eV
barrier: 2.96 ± 0.03 eV

reactant: CC(/N=[CH:1]/C)=C(\C)[CH2:2]C
product: CC1=N[CH:1](C)[C:2](C)=C1C.[H:3][H:4]
bonds: broken C2-H3, C2-H4; formed C1-C2, H3-H4
reaction energy: +0.21 ± 0.03 eV
barrier: 4.01 ± 0.03 eV

* * *

reactant: C/[O+]=[CH:1]/C=C=N[BH3-:2]
product: CO[CH2:1]C=C=N[BH2:2]
bonds: broken B2-H3; formed C1-H3
reaction energy: -0.38 ± 0.02 eV
barrier: 2.11 ± 0.02 eV

reactant: [BH3-]N=C=C/[CH:1]=[O+:2]/[CH3:3]
product: [BH3-][N+]#CC=[CH2:1].[O:2]=[CH2:3]
bonds: broken C1-O2, C3-H4; formed C1-H4
reaction energy: +0.70 ± 0.02 eV
barrier: 3.46 ± 0.02 eV

reactant: C/[O+]=C/[CH:1]=[C:2]=N[BH3-:3]
product: C/[O+]=C/[CH2:1][BH2-:3][N+]#[C-:2]
bonds: broken C1-C2, B3-H4; formed C1-B3, C1-H4
reaction energy: +0.02 ± 0.02 eV
barrier: 3.70 ± 0.02 eV

* * *

reactant: F/[C:3](Br)=C\C#[CH:4].O=C=[C:1]=[C:2](S)Cl
product: O=C=[C:1]1[C@:2](S)(Cl)[C@:3](F)(Br)C=C=[CH:4]1
bonds: formed C1-C4, C2-C3
reaction energy: -1.14 ± 0.04 eV
barrier: 0.86 ± 0.04 eV

reactant: F/C(Br)=C\[C:3]#[CH:4].S[C:2](Cl)=C=C=[O:1]
product: F/C(Br)=C\[C:3]1=[CH:4][O:1]C#C[C:2]1(S)Cl
bonds: formed O1-C4, C2-C3
reaction energy: +0.78 ± 0.04 eV
barrier: 2.41 ± 0.04 eV

* * *

reactant: C1=[CH:2]CC(=[NH:1])[CH2:4][S:3]1
product: C([CH:2]1CC(=[CH2:4])[NH:1]1)=[S:3]
bonds: broken S3-C4; formed N1-C2
reaction energy: +1.31 ± 0.02 eV
barrier: 2.64 ± 0.02 eV

reactant: C1=C[CH2:2]C(=[NH:1])CS1
product: C1=C[CH:2]=C([NH2:1])CS1
bonds: broken C2-H3; formed N1-H3
reaction energy: -0.08 ± 0.02 eV
barrier: 2.67 ± 0.02 eV

reactant: C1S[CH:4]=[CH:3]C[C:2]1=[NH:1]
product: C1S[C@@H:4]2[NH:1][C@@:2]13C[C@H:3]32
bonds: formed N1-C4, C2-C3
reaction energy: +2.72 ± 0.02 eV
barrier: 3.64 ± 0.09 eV

reactant: N=C1[CH2:1]C=C[S:2][CH2:3]1
product: N=C(/[CH:1]=C\C=[S:2])[CH3:3]
bonds: broken C1-H4, S2-C3; formed C3-H4
reaction energy: +0.65 ± 0.02 eV
barrier: 3.92 ± 0.09 eV

reactant: C1=CS[CH2:3][C:2](=[NH:1])C1
product: C(=C/S[CH3:3])/C[C:2]#[N:1]
bonds: broken N1-H4, C2-C3; formed C3-H4
reaction energy: +0.18 ± 0.02 eV
barrier: 4.28 ± 0.02 eV

reactant: C1=C[CH2:3][C:2](=[NH:1])CS1
product: C(=C/[CH3:3])/SC[C:2]#[N:1]
bonds: broken N1-H4, C2-C3; formed C3-H4
reaction energy: +0.26 ± 0.02 eV
barrier: 4.37 ± 0.02 eV